Loss of methane, calculated barrier (gas phase, no zero-point energy; closed-shell steps only)

barrier in kcal/mol
CC(=N)CSCN(C)C(C)F>>C.CC(F)N(C)CSCC#N  103.6 ± 0.8
C[C@@H](N)[C@@]1(F)CBCO[C@H]1N>>C.N=C[C@@]1(F)CBCO[C@H]1N  85.5 ± 2.1
C=C(C)C1=C(N)OCC1C>>C.C=C=C1C(=N)OCC1C  82.0 ± 0.7
CC(=O)N[C@@H]1N[C@H]1c1ccc(F)cc1>>C.O=C=N[C@@H]1N[C@H]1c1ccc(F)cc1  88.0 ± 1.0
C=C=C(C)NC(C)OC>>C.C=C=C(C)/N=C/OC  96.3 ± 0.7
C[C@@H]1N[C@H]1C(C)(C)C>>C.CC(C)(C)C1C=N1  107.2 ± 0.6
CNC(C)C(C)(C)N>>C.C/N=C/C(C)(C)N  83.4 ± 2.1
C/C(S)=C(\C)C(C)F>>C.CC(=S)/C(C)=C\F  72.7 ± 0.6
CC(=O)C[C@@H]1N[C@H]1NC(C)=O>>C.CC(=O)C[C@@H]1N[C@H]1N=C=O  89.8 ± 0.8
C/C(=C\NP)C(C)O>>C.C/C(C=O)=C\NP  86.0 ± 0.6